Calculated reactions, lowest barriers found (gas phase, no zero-point energy; reactants and products apart; closed-shell steps only)

# C[C@@H]1C=CCC(C[C@@H](C)N)=N1
→ CC1=N[C@@]2(C[C@@H](C)N)C[C@H]2C1: barrier 62 ± 1 kcal/mol, ΔE +4 ± 1 kcal/mol
→ C[C@@H]1[C@@H]2C=C[C@@H](C[C@@H](C)N)N12: barrier 65 ± 1 kcal/mol, ΔE +23 ± 1 kcal/mol
# C/C=C1\C2=C(C)C(C)=CC21
→ CC=C=C1C=CC(C)=C1C: barrier 1 ± 1 kcal/mol, ΔE -37 ± 1 kcal/mol
→ C=CC1=C2[C@@H](C)C(C)=C[C@H]12: barrier 42 ± 1 kcal/mol, ΔE +5 ± 1 kcal/mol
→ CC1=C(C)[C@@H]2[C@@H]3C1=C3[C@@H]2C: barrier 47 ± 1 kcal/mol, ΔE +41 ± 1 kcal/mol
# C[C@@]1(O)N[C@@H]1S.N#C/N=N\S
→ C[C@@]1(O)N[C@@H]1SC#N.N#N.S: barrier 38 ± 1 kcal/mol, ΔE -71 ± 1 kcal/mol
→ C[C@@]1(OC(=N)/N=N\S)N[C@@H]1S: barrier 49 ± 1 kcal/mol, ΔE -16 ± 1 kcal/mol
# CC(C)(CN)/N=C(\O)OCO
→ C=O.CC(C)(CN)NC(=O)O: barrier 19 ± 1 kcal/mol, ΔE -3 ± 1 kcal/mol
→ CC(C)=NC(=O)OCO.CN: barrier 63 ± 1 kcal/mol, ΔE +8 ± 1 kcal/mol
→ CC1(C)CNC(O)(OCO)N1: barrier 66 ± 1 kcal/mol, ΔE -3 ± 1 kcal/mol
# CCC(CC)NNC
→ CCC(=N)CC.CN: barrier 67 ± 2 kcal/mol, ΔE -12 ± 1 kcal/mol
→ CC.CC/C=N/NC: barrier 84 ± 2 kcal/mol, ΔE +10 ± 1 kcal/mol
→ CCC(CC)=NNC.[H][H]: barrier 96 ± 1 kcal/mol, ΔE +21 ± 1 kcal/mol
# O=P(O)(O)C1CCCO1
→ O=P([O-])([OH2+])C1CCCO1: barrier 46 ± 1 kcal/mol, ΔE +30 ± 1 kcal/mol
→ O=P1(O)OCCCC1O: barrier 65 ± 1 kcal/mol, ΔE -1 ± 1 kcal/mol
→ OP(O)(O)=C1CCCO1: barrier 68 ± 1 kcal/mol, ΔE +52 ± 1 kcal/mol
→ OP1(O)(O)C2CCC1O2: barrier 72 ± 1 kcal/mol, ΔE +50 ± 1 kcal/mol
→ OP1(O)(O)C2COC1C2: barrier 73 ± 1 kcal/mol, ΔE +50 ± 1 kcal/mol
→ OP1(O)(O)C2CCOC21: barrier 77 ± 1 kcal/mol, ΔE +56 ± 1 kcal/mol
→ C=CCC(O)P(=O)(O)O: barrier 83 ± 1 kcal/mol, ΔE +9 ± 1 kcal/mol
→ O=CCCC=P(O)(O)O: barrier 84 ± 2 kcal/mol, ΔE +35 ± 1 kcal/mol
# C=C=C(CO)SC(N)CON
→ C=CC(=S)CO.N=CCON: barrier 36 ± 1 kcal/mol, ΔE +3 ± 1 kcal/mol
→ C=CC(=S)CO.N/C=C\ON: barrier 37 ± 1 kcal/mol, ΔE +1 ± 1 kcal/mol
→ C=C=C(S)CO.N=CCON: barrier 44 ± 1 kcal/mol, ΔE +21 ± 1 kcal/mol
# CCC(Br)C(C)=O
→ Br.C/C=C/C(C)=O: barrier 56 ± 1 kcal/mol, ΔE +17 ± 1 kcal/mol
→ CC(=O)CC(C)Br: barrier 64 ± 1 kcal/mol, ΔE -2 ± 1 kcal/mol
→ C/C(O)=C/Br.C=C: barrier 66 ± 1 kcal/mol, ΔE +35 ± 1 kcal/mol
→ CC/C(Br)=C(/C)O: barrier 68 ± 1 kcal/mol, ΔE +12 ± 1 kcal/mol
→ C=C(O)C(Br)CC: barrier 71 ± 1 kcal/mol, ΔE +11 ± 1 kcal/mol
→ CCC(C)C(=O)Br: barrier 72 ± 1 kcal/mol, ΔE -6 ± 1 kcal/mol
→ C/C=C\Br.CC=O: barrier 82 ± 1 kcal/mol, ΔE +30 ± 1 kcal/mol